Computed reactions, easiest found (electronic energies, gas phase; relative to separate molecules; products apart, ions in contact; closed-shell steps only; from a machine-learned potential)

reaction, barrier, reaction energy (kJ/mol)
NC[NH+]=C=NCCCl>>C=CCl.C=[NH2+].N#CN,249 ± 2,31 ± 2
NC[NH+]=C=NCCCl>>C=CCl.N=C=[NH+]CN,253 ± 2,100 ± 2
NC[NH+]=C=NCCCl>>C=N/C(CCl)=[NH+]\CN,368 ± 2,-24 ± 2
C=C1OCOC1O>>C=C(C=O)OCO,201 ± 1,17 ± 1
C=C1OCOC1O>>C[C@]12OCO[C@H]1O2,219 ± 1,33 ± 1
C=C1OCOC1O>>OCC1=COCO1,304 ± 1,44 ± 1
C=C1OCOC1O>>C/C(=C\O)OC=O,316 ± 1,-34 ± 1
C=C1OCOC1O>>C=COCOC=O,347 ± 1,-8 ± 1
C/C=C1/CCSN1C>>C=N/C(=C\C)CCS,254 ± 9,9 ± 2
C/C=C1/CCSN1C>>C=C/C(=C/C)N(C)S,322 ± 9,72 ± 2
N#CC(=S)CF.Nc1on(F)osc1N>>N#CC(S)(CF)Nc1on(F)osc1N,104 ± 4,-63 ± 4
N#CC(=S)CF.Nc1on(F)osc1N>>N=C1SON(F)OC1(N)/N=C/C(=S)CF,144 ± 5,-52 ± 4
C[C@]1(Cl)[C@]2(O)C[C@@H](O2)[C@@]1(C)Cl>>C=C(O)[C@](C)(Cl)[C@](C)(Cl)C=O,187 ± 3,-15 ± 3
C[C@]1(Cl)[C@]2(O)C[C@@H](O2)[C@@]1(C)Cl>>C=C[C@@](C)(Cl)[C@@](C)(Cl)C(=O)O,198 ± 3,-92 ± 3
C[C@]1(Cl)[C@]2(O)C[C@@H](O2)[C@@]1(C)Cl>>C[C@@]1(Cl)[C@H](O)CC(=O)[C@]1(C)Cl,220 ± 3,-109 ± 3
C[C@]1(Cl)[C@]2(O)C[C@@H](O2)[C@@]1(C)Cl>>C=C1[C@H]2C[C@](O)(O2)[C@]1(C)Cl.Cl,258 ± 3,74 ± 3
C[C@]1(Cl)[C@]2(O)C[C@@H](O2)[C@@]1(C)Cl>>C[C@H]1OC(=O)[C@](C)(Cl)[C@]1(C)Cl,307 ± 3,-154 ± 3
C[C@]1(Cl)[C@]2(O)C[C@@H](O2)[C@@]1(C)Cl>>C[C@@]1(Cl)[C@H](O)C=C(O)[C@]1(C)Cl,307 ± 3,-74 ± 3
C[C@]1(Cl)[C@]2(O)C[C@@H](O2)[C@@]1(C)Cl>>C[C@@H](Cl)[C@](C)(Cl)[C@H]1CC(=O)O1,319 ± 3,-95 ± 3
COCCN=C=[S+]COC>>CO/C=[S+]/C=N/CCOC,226 ± 3,27 ± 3
COCCN=C=[S+]COC>>C/C=[O+]/C.COCSC#N,227 ± 3,-4 ± 3
COCCN=C=[S+]COC>>C=O.COCCN=C=[S+]C,246 ± 3,2 ± 3
COCCN=C=[S+]COC>>C=O.COCCN(C)C#[S+],270 ± 3,3 ± 3
CO/C(N)=C1\C=CSC1>>CC1(C(N)=O)C=CSC1,181 ± 9,-139 ± 3
CO/C(N)=C1\C=CSC1>>CO.N=C=C1C=CSC1,245 ± 3,118 ± 3
CC1NCO1>>C=O.CC=N,157 ± 1,13 ± 2
CC1NCO1>>C=N.CC=O,174 ± 1,3 ± 1